Calculated relative energies of isomers, eV (gas phase, electronic energies; best shapes found; machine-learned potential, ±0.03 eV)

CC#CC(=S)/C(C)=C/C  0.00
C=C/C(C)=C(\S)C#CC  0.12
C=CC1=C(/C(C)=C/C)S1  0.56
C=C=C=C(S)/C(C)=C/C  0.58

CC(=O)N(O)CCO  0.00
CC1(O)OCCN1O  0.15
C=C(O)N(O)CCO  1.05
C=C([O-])[NH+](O)CCO  1.35

C=CC(=O)C(C)(C)F  0.00
CC1(C)C(O)=CC1F  0.68
CC(C)(F)C1(O)C=C1  1.73
CC(C)(F)C1=CC1O  1.79

B[C@H]1[C@@H](C)CO[C@@H]1CN  0.00
B/C(=C\CN)C(C)CO  0.34
B[C@H]([C@H]1CN1)[C@H](C)CO  0.95

CCC1C[SiH2]C1  0.00
C=C(CC)C[SiH3]  0.19
CCC1(C)C[SiH2]1  0.65

CO[C@H]1CN[C@@H](C)[C@@H]1C=O  0.00
CO[C@H]1CN[C@@H](C)/C1=C/O  0.24
CNC(C)C1=COCOC1  0.35
CNC(C)/C(C=O)=C/OC  0.52